Calculated reactions, lowest barriers found (gas phase, no zero-point energy; products apart, ions in contact; closed-shell steps only)

CCO[C@@H](C(=S)Cl)[C@H](C)N
  CCO[C@H](C(C)=N)[C@H](S)Cl   ΔE 1.4 ± 0.7 kcal/mol; activation energy 47.4 ± 0.7 kcal/mol
  CC(N)/C=C(/S)Cl.CC=O   ΔE 12.4 ± 0.7 kcal/mol; activation energy 49.8 ± 0.7 kcal/mol
  CC(N)/C=C(\S)Cl.CC=O   ΔE 11.8 ± 0.7 kcal/mol; activation energy 50.2 ± 0.7 kcal/mol
  C=C.C[C@H](N)[C@@H](O)C(=S)Cl   ΔE 18.2 ± 0.7 kcal/mol; activation energy 72.4 ± 0.7 kcal/mol
  CC.CC(N)C(=O)C(=S)Cl   ΔE 6.9 ± 0.7 kcal/mol; activation energy 91.5 ± 0.7 kcal/mol

C=C(B(O)N=O)C(C)(O)CC
  CC[C@@]1(C)O[C@@]1(C)B(O)N=O   ΔE 11.2 ± 2.1 kcal/mol; activation energy 72.1 ± 2.1 kcal/mol
  C.C=C(B(O)N=O)C(=O)CC   ΔE 4.4 ± 2.1 kcal/mol; activation energy 83.3 ± 2.2 kcal/mol
  C=C(B(O)N=O)C(C)=O.CC   ΔE 10.7 ± 2.1 kcal/mol; activation energy 88.5 ± 2.1 kcal/mol
  C=CB(O)N=O.CCC(C)=O   ΔE 13.7 ± 2.1 kcal/mol; activation energy 90.8 ± 2.1 kcal/mol

C[C@@H](N)O[C@@H](C)Cl
  CC=O.CC=[NH2+].[Cl-]   ΔE 12.5 ± 0.5 kcal/mol; activation energy 29.8 ± 0.5 kcal/mol
  C=COC(C)N.Cl   ΔE 20.7 ± 0.5 kcal/mol; activation energy 36.9 ± 0.5 kcal/mol
  CC(N)OCCCl   ΔE 7.1 ± 0.5 kcal/mol; activation energy 73.0 ± 0.5 kcal/mol
  C=COC(C)Cl.N   ΔE 21.8 ± 0.5 kcal/mol; activation energy 78.6 ± 0.5 kcal/mol